Isomers, calculated energies in kcal/mol (gas phase, no zero-point energy; best shapes found; from a machine-learned potential, ±0.6 kcal/mol)

CC(S)(Cl)C(N)=S < C/C(Cl)=C(/N)SS < CC(S)(Cl)C(=N)S < C[C@]1(Cl)S[C@]1(N)S < C/C(S)=C(/N)SCl
0.0, 7.8, 12.2, 13.7, 14.2

C=C1CCC/C1=C/F < C=C/C=C(/C=C)CF < C=C=C(CF)CC=C < C#C[C@]1(CF)C[C@@H]1C
0.0, 14.3, 31.1, 35.4

CC(=O)[n+]1ccccc1CF < C=C(O)[n+]1ccccc1CF < C/C(O)=[n+]1\cccc\c1=C\F
0.0, 11.7, 25.7

NC(=O)N1C=CC[SiH2]1 < N=C1N=CCC[SiH2]O1 < N#CO[SiH2]CCC=N < N=C=NCCC[SiH]=O < N[C-]1N=CCC[SiH]=[O+]1
0.0, 14.2, 23.5, 34.8, 48.1

C/C=C(/F)N=C=S < C=C/C(F)=N\C=S < CC=C=NC(F)=S < C=CC1(F)N=C1S
0.0, 12.8, 24.1, 35.0

COC1CC[SiH2]OC1 < CO[C@H]1CO[C@H]([SiH3])C1 < C=C(CC(O)[SiH3])OC < COC(/C=C/[SiH3])CO
0.0, 43.4, 45.5, 49.2

CNC(=N)/C(C)=C/CN < C/C(=C\CN)C(=N)CN < C/C(=C\CN)C1(N)CN1 < C[C@H]([C@H]1CN1)[C@@]1(N)CN1 < C[C@]1(CCN)N[C@]12CN2
0.0, 6.2, 22.2, 31.6, 39.7

C[C@H]1[C@H](C)NS[C@H]1O < C[C@@H](C=O)[C@H](C)NS < C/C(=C/O)C(C)NS
0.0, 10.8, 15.0

C=N/C=C(\C=C=CF)OCS < C/N=C/C(=C/C#CF)OCS < C/N=C/C(=C\C#CF)OCS < C/N=C\C(=C/C#CF)OCS < CN1C=C(OCS)C1C#CF
0.0, 13.1, 13.6, 17.3, 37.1

CC[Si](C)(C)O < CC[SiH](O)CC < CC[SiH](C)CO
0.0, 14.2, 52.8